Isomers, calculated energies in kcal/mol (gas phase, no zero-point energy; best shapes found; ±0.4 kcal/mol)

O=C1CC=COC1O  0.0
O=CCCC(=O)C=O  0.9
O=CC1=CCC(O)O1  2.2
O=CC1(O)CC=CO1  5.6
O=CC/C=C(\O)C=O  6.1
O=CC(=O)C/C=C/O  11.0
O=CC(=O)C/C=C\O  11.0

---

C=CCC1(O)CCC(=O)O1  0.0
C=CCC(=O)CCC(=O)O  2.8
C[C@@H]1CC(=O)[C@H]1CC(=O)O  3.7
C=CCC(=O)OC(=O)CC  7.0
C=C/C=C(/O)CCC(=O)O  11.5
CC1CC(=O)CC=C(O)O1  17.6
C=CCC(=O)CC=C(O)O  26.3

---

COC(=O)CCC(=O)CO  0.0
COC(=O)CC/C(O)=C\O  16.4
COC1(O)CC=C(CO)O1  23.3
CO/C(O)=C/CC(=O)CO  25.6
CO/C(O)=C\CC(=O)CO  29.2

---

CC(O)CCSBN  0.0
CC(O)CCBNS  31.4
CC(O)CC[BH-]1[NH2+]S1  37.1

---

CC/C(C=O)=C\CC=O  0.0
CCC1CC1(C=O)C=O  4.5
C=CC(C=O)(C=O)CC  6.9

---

O=C=C=CC(=O)CC=O  0.0
O=CC#CC(=O)CC=O  5.3
C=C(O)C#CC(=O)C=O  9.3
O=C=C=C1C(=O)CC1O  10.7
O=CCC(=O)C1=CC1=O  10.9
O=C=C=C=C(O)CC=O  17.2
O=C1C#C[C@@]2(O)C[C@H]2O1  37.6
O=C1C#C[C@@]2(O)C[C@@H]1O2  45.8